Easiest reactions found, calculated (gas phase, electronic energies; reactants and products apart; closed-shell steps only)

From CC1COC/C1=C(\O)CNO

| product | reaction energy (kcal/mol) | barrier (kcal/mol) |
|---|---|---|
| CC1COC/C1=C(\O)C=N.O | -24.6 ± 0.8 | 61.8 ± 0.8 |
| C=C(O)C1=C(C)COC1.NO | 17.0 ± 0.8 | 71.1 ± 0.8 |
| C=C([C@H](C)C=O)[C@H](O)CNO | 4.2 ± 0.8 | 73.7 ± 2.2 |

From CNC1ON(P)C1(C)C

| product | reaction energy (kcal/mol) | barrier (kcal/mol) |
|---|---|---|
| CNC([O-])C(C)(C)[N+]#[PH2] | 30.7 ± 2.1 | 31.5 ± 2.1 |
| C/N=C/C(C)(C)N(O)P | -7.0 ± 0.6 | 34.2 ± 0.6 |
| CC(C)=NP.CNC=O | -42.1 ± 0.6 | 34.9 ± 2.1 |
| CNC(O)C(C)(C)N=P | -39.0 ± 0.6 | 45.0 ± 0.6 |

From C=C(Cl)C(=S)S

| product | reaction energy (kcal/mol) | barrier (kcal/mol) |
|---|---|---|
| SC1=C(Cl)CS1 | 4.9 ± 0.4 | 31.4 ± 0.4 |
| C=C1SC1=S.Cl | 26.0 ± 0.4 | 49.2 ± 0.5 |

From FC(=S)C#CCC1NO1

| product | reaction energy (kcal/mol) | barrier (kcal/mol) |
|---|---|---|
| NC(=O)CC#CC(F)=S | -71.5 ± 0.6 | 39.3 ± 2.1 |
| C=C=C(OC=N)C(F)=S | -43.3 ± 0.6 | 46.8 ± 0.6 |
| ON/C=C/C#CC(F)=S | -12.1 ± 0.6 | 60.8 ± 0.6 |
| FC(=S)/C=C1\CC2ON12 | -10.8 ± 0.6 | 82.5 ± 0.8 |

From CC(S)C#CS.O=NCC#CP

| product | reaction energy (kcal/mol) | barrier (kcal/mol) |
|---|---|---|
| CC(S)C(=C=S)ONCC#CP | -28.1 ± 0.8 | 11.5 ± 0.8 |
| CC(S)/C=C(\S)O/N=C/C#CP | -47.4 ± 0.8 | 27.9 ± 0.8 |
| CC(S)/C(=C\S)C(P)=C=CN=O | -43.0 ± 0.8 | 32.0 ± 0.8 |

From CBNC(C)(Cl)CO

| product | reaction energy (kcal/mol) | barrier (kcal/mol) |
|---|---|---|
| C=C(CO)NBC.Cl | 21.4 ± 0.6 | 32.8 ± 0.6 |